Loss of isocyanic acid, calculated reaction energy (electronic energies, gas phase; products apart; closed-shell steps only; machine-learned potential, ±0.5 kcal/mol)

reaction energy in kcal/mol
CP(OC#N)[C@@H]1O[C@@H]1ON → C=P[C@@H]1O[C@@H]1ON.N=C=O: 14.5
CC(O)([SiH3])OC#N → CC(=O)[SiH3].N=C=O: -12.2
C=C=C(C)CC(N)=O → C=CC(=C)C.N=C=O: 2.8
CC1(N=C=O)CCCC1 → C=C1CCCC1.N=C=O: 21.1
CCC1(OC#N)CCSS1 → C/C=C1/CCSS1.N=C=O: -9.1
N=CC(=S)C(N)=O → N=C=O.N=CC=S: 16.3
CC(O)([SiH3])OC#N → CC(O)=[SiH2].N=C=O: 13.9
CC(O)([SiH3])OC#N → C=C(O)[SiH3].N=C=O: -6.7
CCC1(OC#N)CCSS1 → CCC1=CCSS1.N=C=O: -8.2
N=CC(=S)C(N)=O → N=C=O.NC=C=S: 25.9